Computed reactions, easiest found (gas phase, no zero-point energy; products apart; ±0.5 kcal/mol)

NC1=C(Cl)CC=C1

| product | barrier (kcal/mol) | reaction energy (kcal/mol) |
|---|---|---|
| NC1=CCC=C1Cl | 32 | 0 |
| NC1=CC=CC1Cl | 37 | 3 |
| Cl.N=C1C=CC=C1 | 92 | 18 |